Computed reactions, easiest found (electronic energies, gas phase; products apart; closed-shell steps only; from a machine-learned potential)

reaction, barrier, reaction energy (kcal/mol)
CC(=O)NC=S>>CC(=O)SC=N  36.1 ± 0.5  14.0 ± 0.4
CC(=O)NC=S>>CC(=O)/N=C/S  40.8 ± 0.5  14.0 ± 0.4
CC(=O)NC=S>>C/C(O)=N\C=S  44.8 ± 0.4  15.6 ± 0.4
CC(=O)NC=S>>CC(=N)OC=S  49.7 ± 0.4  22.3 ± 0.4
CC(=O)NC=S>>C=C=O.N=CS  51.2 ± 0.4  45.9 ± 0.4
CC(=O)NC=S>>C=C(O)NC=S  76.8 ± 0.5  23.6 ± 0.4
CC(=O)NC=S>>C=C1NC(S)O1  81.7 ± 0.5  45.0 ± 0.4
CC(=O)NC=S>>C.O=C=NC=S  90.7 ± 0.4  24.5 ± 0.4
S=Cc1cccs1>>C1=CC2SC=C2S1  45.5 ± 0.5  36.3 ± 0.5
S=Cc1cccs1>>C1=CC2SC=C1S2  78.8 ± 0.5  76.4 ± 0.5
S=Cc1cccs1>>S=C=C1C=CCS1  99.0 ± 0.5  25.5 ± 0.5
S=Cc1cccs1>>C=C=CC(=S)C=S  110.2 ± 0.5  51.3 ± 0.5
S=Cc1cccs1>>S/C=C1\C=C=CS1  124.3 ± 0.5  70.5 ± 2.1
S=CC1CO1>>C=[O+]/C=C/[S-]  40.9 ± 2.0  30.1 ± 2.0
S=CC1CO1>>C1=CSCO1  44.6 ± 0.3  -20.1 ± 0.4
S=CC1CO1>>O=C1CSC1  52.6 ± 0.4  -28.8 ± 0.4
S=CC1CO1>>C1O[C@H]2S[C@@H]12  59.5 ± 0.3  2.4 ± 0.4
S=CC1CO1>>[O-]CC1C=[S+]1  60.6 ± 2.0  59.9 ± 2.0
S=CC1CO1>>S/C=C1\CO1  64.0 ± 0.4  9.0 ± 0.4
S=CC1CO1>>CC(=O)C=S  64.7 ± 2.0  -26.4 ± 0.3
S=CC1CO1>>OCC=C=S  71.6 ± 0.3  -10.4 ± 0.3
NC(=O)C=S>>N=C(O)C=S  48.9 ± 0.4  12.2 ± 0.3
NC(=O)C=S>>N=C1OC1S  51.5 ± 0.4  39.1 ± 0.3
NC(=O)C=S>>C=S.N=C=O  85.3 ± 0.4  19.4 ± 0.3
COC=S>>CSC=O  49.0 ± 0.3  -12.5 ± 0.3
COC=S>>C.O=C=S  70.2 ± 2.0  -26.6 ± 0.3
COC=S>>C=O.C=S  79.3 ± 0.3  28.9 ± 0.3
COC=S>>C=O.[CH]S  89.7 ± 0.3  76.1 ± 0.3
FC(F)(F)OC=S>>FC=S.O=C(F)F  55.6 ± 0.5  10.1 ± 0.5
FC(F)(F)OC=S>>F.O=C(F)F.[C-]#[S+]  55.6 ± 0.5  38.4 ± 0.5
FC(F)(F)OC=S>>O=CSC(F)(F)F  58.5 ± 0.5  -1.1 ± 0.5
FC(F)(F)OC=S>>FC(F)F.O=C=S  76.2 ± 2.1  -22.6 ± 0.5
CC[C@H]1CC[C@H](P(C)C)C1=O>>C=PC.CCC1CCC=C1O  47.6 ± 0.8  43.6 ± 0.8
CC[C@H]1CC[C@H](P(C)C)C1=O>>C=C.CP(C)C1CCC=C1O  62.9 ± 0.8  39.9 ± 0.8
CC[C@H]1CC[C@H](P(C)C)C1=O>>CCC1CCC(P(C)C)=C1O  73.3 ± 0.8  7.2 ± 0.8
CC[C@H]1CC[C@H](P(C)C)C1=O>>CCC(=C=O)CCCP(C)C  85.5 ± 0.8  25.8 ± 0.8
C=CCC1CCCC1=O>>C=CCOC1=CCCC1  54.2 ± 0.4  21.4 ± 0.4
C=CCC1CCCC1=O>>C[C@H]1C[C@H]2CCC=C2O1  54.4 ± 0.4  3.0 ± 0.4
C=CCC1CCCC1=O>>C1COC2=C(C1)CCC2  66.5 ± 0.4  -2.4 ± 0.4
C=CCC1CCCC1=O>>CC1CC2=C(CCC2)O1  70.8 ± 0.4  4.0 ± 0.4
C=CCC1CCCC1=O>>C=CCC1=C(O)CCC1  78.3 ± 0.4  9.7 ± 0.4
C=CCC1CCCC1=O>>C=C/C=C/CCCC=O  80.1 ± 0.4  19.1 ± 0.4
C=CCC1CCCC1=O>>C[C@H]1C[C@H]2CC[C@@H]1C2=O  86.2 ± 0.5  -7.8 ± 0.4
C=CCC1CCCC1=O>>C=CCC(=C=O)CCC  86.3 ± 0.4  23.4 ± 0.4
C=CCC1CCCC1=O>>C=CCCCCC=C=O  86.9 ± 0.4  24.5 ± 0.4
C=CCC1CCCC1=O>>C=CC/C=C/CCC=O  89.2 ± 0.4  23.2 ± 0.4
C=CCC1CCCC1=O>>O=C1CC[C@H]2CCC[C@@H]12  103.2 ± 0.4  -17.1 ± 0.4
C=CCC1CCCC1=O>>O=C1C[C@H]2CCC[C@@H]1C2  104.6 ± 0.4  -18.9 ± 0.4
N#C[C@H]1CC[C@@H](Br)C1=O>>Br.N#CC1CC=CC1=O  60.5 ± 2.1  13.4 ± 0.7
N#C[C@H]1CC[C@@H](Br)C1=O>>N#CC1=C(O)C(Br)CC1  71.2 ± 0.6  0.5 ± 0.6
N#C[C@H]1CC[C@@H](Br)C1=O>>O=C1[C@H](Br)CC[C@@]12C=N2  77.3 ± 2.1  37.8 ± 0.6
N#C[C@H]1CC[C@@H](Br)C1=O>>N#CC1CCC(Br)=C1O  81.5 ± 0.6  6.0 ± 0.6
N#C[C@H]1CC[C@@H](Br)C1=O>>C=CC(Br)C(=O)C=C=N  87.8 ± 0.6  35.5 ± 0.6
CO[C@H]1CC[C@H](O)C1=O>>C=O.OC1=CCCC1O  59.4 ± 0.4  17.9 ± 0.4
CO[C@H]1CC[C@H](O)C1=O>>COC1CC=CC1=O.O  75.0 ± 0.4  8.4 ± 0.4
CO[C@H]1CC[C@H](O)C1=O>>COCCCC=O.[C-]#[O+]  78.5 ± 0.4  10.3 ± 0.4
CO[C@H]1CC[C@H](O)C1=O>>COC1CCC(O)=C1O  81.9 ± 0.4  3.9 ± 0.4
CO[C@H]1CC[C@H](O)C1=O>>CCC(OC)C(=O)C=O  94.8 ± 0.4  11.0 ± 0.4
O=C1[C@H](c2ccco2)CC[C@H]1C1CC1>>C1=C[C@@H]2O[C@@H]3C(=C2O1)CC[C@H]3C1CC1  75.7 ± 0.6  44.0 ± 0.6
O=C1[C@H](c2ccco2)CC[C@H]1C1CC1>>CC/C=C1\CCC(c2ccco2)C1=O  82.1 ± 2.1  -10.8 ± 0.6
O=C1[C@H](c2ccco2)CC[C@H]1C1CC1>>O=CC(C/C=C/C1CC1)c1ccco1  89.5 ± 0.6  21.9 ± 0.6
CC(C)C1CCCC1=O>>C=CC.OC1=CCCC1  62.3 ± 0.4  37.2 ± 0.4
CC(C)C1CCCC1=O>>CC(C)=CCCCC=O  72.5 ± 0.4  20.6 ± 0.4
CC(C)C1CCCC1=O>>CC(C)C1CCC=C1O  74.2 ± 0.4  11.8 ± 0.4
CC(C)C1CCCC1=O>>CC(C)C1=C(O)CCC1  77.1 ± 0.4  10.6 ± 0.4
CC(C)C1CCCC1=O>>CCCC(=C=O)C(C)C  83.8 ± 0.4  22.5 ± 0.4
CC(C)C1CCCC1=O>>CC(C)CCCC=C=O  85.3 ± 0.4  23.6 ± 0.4
CC(C)C1CCCC1=O>>C=CC/C(O)=C/C(C)C  91.5 ± 2.0  29.1 ± 0.4
CC(C)C1CCCC1=O>>C=CCC(C=O)C(C)C  93.0 ± 0.4  24.9 ± 0.4
CC(C)C1CCCC1=O>>C=CC(C(=C)O)C(C)C  93.3 ± 2.0  30.6 ± 0.4
CC(C)C1CCCC1=O>>C=CC/C(O)=C\C(C)C  96.4 ± 2.0  29.9 ± 0.4